Calculated barriers (electronic energies, gas phase; from a machine-learned potential, ±0.8 kcal/mol)

reaction, barrier (kcal/mol)
C#CC(OCO)SC(=C)C=O>>O=CC(=S)CC=C=COCO  20.7
C#CC(OCO)SC(=C)C=O>>C=C=CSC(=C)C=O.O=CO  48.3
C#CC(OCO)SC(=C)C=O>>C#CC(O)SC(=C)C=O.C=O  50.3
C#CC(OCO)SC(=C)C=O>>C=C1SC(OCO)=C=CC1O  50.7
C#CC(OCO)SC(=C)C=O>>C=C(C=O)SC1OCOC1=C  60.6